Isomers, calculated energies in eV (gas phase, electronic energies; best shapes found; ±0.02 eV)

isomer,energy
C=C(N=C=S)C(C)C,0.00
C[C@H]1C[C@]1(C)N=C=S,0.42
CC(C)C1=NC(=S)C1,0.92
CC1(C)C/C1=N/C=S,1.68
CC(C)C12CN1C2=S,2.02

isomer,energy
CC(C)C(=N)C(=O)C(C)(C)O,0.00
CC(C)=C(N)C(=O)C(C)(C)O,0.17
CC(C)C1(N)OC(C)(C)C1=O,0.29